Isomers, calculated energies in kJ/mol (gas phase, no zero-point energy; best shapes found; ±2 kJ/mol)

| isomer | energy |
|---|---|
| CCCCC1CS1 | 0 |
| CCC(C)/C=C/S | 10 |
| CC[C@@H]1C[C@@H]1CS | 43 |